Calculated reaction energies (gas phase, no zero-point energy; products apart; ±2 kJ/mol)

Reactions of C=NC(=C=O)N1CN1
→ C=N/C(C=O)=N/C=N: reaction energy -190 kJ/mol
→ C=NC1=NCNC1=O: reaction energy -328 kJ/mol
→ O=C1CN=C1N1CN1: reaction energy -40 kJ/mol
→ C1=NCNCN=1.[C-]#[O+]: reaction energy -129 kJ/mol
→ C=NC(=C=O)[N-][NH+]=C: reaction energy 6 kJ/mol